Cycloaddition, calculated (gas phase, electronic energies; relative to separate molecules; ±0.9 kcal/mol)

(reaction energy; kcal/mol)
- C/N=c1/sonc1S.CC1=C2[C-](Cl)[NH+]12 → CN1C2(C)[C-]3[NH+]2C3(Cl)C12SON=C2S: -67.0
- Clc1ccc(CBr)cc1.O=[O+][O-] → Cl[C@@]12C=CC(CBr)=C[C@@H]1OOO2: -25.1
- BrCOc1ccccc1.C#[N+][O-] → BrCOC1=CC=C[C@@H]2ON=C[C@H]12: -13.3
- C=[N+](C)[O-].Cc1ccc(CBr)cc1 → CC1=CC=C(CBr)[C@@H]2CN(C)O[C@H]12: -1.0
- C=[N+](C)[O-].COc1ccc(CBr)cc1 → COC1=C[C@@H]2CN(C)O[C@]2(CBr)C=C1: -0.2
- Clc1ccc(CBr)cc1.O=[O+][O-] → ClC1=C[C@@H]2OOO[C@]2(CBr)C=C1: -23.9